[1,2] shift of a group, calculated barrier and reaction energy (gas phase, electronic energies; closed-shell steps only)

(barrier, reaction energy; kJ/mol)
- O=N[C@@H]1[C@H]2CO[C@@H]1N2 → [O-][N+]1=C[C@H]2N[C@@H]1CO2: 104 ± 2, -105 ± 2
- CP1C=NN1 → CC1[N-][NH+]=P1: 190 ± 2, 48 ± 2
- NC[C@@H]1C[C@@H]1/C=C/[N+](=O)[O-] → NC[C@@H]1C[C@@H]1/C=C/ON=O: 264 ± 3, 17 ± 3
- C=C(O)C(O)(CSSC)N=S → C=C(O)/[N+]([S-])=C(/O)CSSC: 121 ± 9, -93 ± 9
- S=C1CC(Br)=N1 → BrC1=NS[C]C1: 209 ± 2, 78 ± 2
- C=C(C)C(C)(N=N)[SiH2]C → C=C(C)[C-](C)[N+](=N)[SiH2]C: 115 ± 3, 11 ± 3
- CC(=O)N[C@@H]1C[C@H]1/C=C/[N+](=O)[O-] → CC(=O)N[C@@H]1C[C@H]1/C=C/ON=O: 258 ± 4, 8 ± 4
- O=[N+]([O-])[C@@H]1C[C@H]1/C=C/F → O=NO[C@@H]1C[C@H]1/C=C/F: 305 ± 3, 19 ± 3
- BC(N)C(=C)C=O → C=C([BH2-]C=[NH2+])C=O: 85 ± 2, -37 ± 2
- OC1(N=S)CCO1 → OC1=[N+]([S-])CCO1: 96 ± 9, -158 ± 9
- CC1C=[C-][NH+]=C1Cl → CC1[C]NC(Cl)=C1: 150 ± 2, -78 ± 2
- O=[N+]([O-])/C=C/C1CC1 → O=NO/C=C/C1CC1: 268 ± 2, 15 ± 2